Computed reactions, easiest found (gas phase, no zero-point energy; products apart; ±0.05 eV)

C=CC(OC/C=C\C(=O)O)OC(F)(F)F
* C=CC(O/C=C/C=C(O)O)OC(F)(F)F, barrier 1.79 eV; reaction energy 0.89 eV  ([1,5] hydrogen shift)
* C=CC(=O)OC(F)(F)F.C=CCC(=O)O, barrier 2.30 eV; reaction energy -0.31 eV
* C=CCOC(C=C)OC(F)(F)F.O=C=O, barrier 3.23 eV; reaction energy -0.20 eV  (loss of carbon dioxide)
* C=CC(OCC=C=C=O)OC(F)(F)F.O, barrier 3.69 eV; reaction energy 2.24 eV  (loss of water)